Computed reactant, transition state and product (gas phase, electronic energies; from a machine-learned potential, ±6 kJ/mol)

O=CC1(N=O)NO1 → O=C/C(N=O)=[NH+]\[O-] (ring opening)

Reactant (Å):
O -1.6 0.4 1.7
C -0.4 0.4 1.3
C 0.1 -0.2 0.0
N -0.8 -1.2 -0.6
O -0.8 -1.2 -1.8
N 0.9 0.7 -0.8
O 1.4 -0.5 -0.1
H 0.4 1.0 1.9
H 0.8 0.3 -1.8

Transition state (Å), 139 kJ/mol above it:
O -1.4 -0.0 1.9
C -0.5 0.4 1.3
C -0.2 -0.1 -0.1
N -1.0 -0.8 -0.7
O -0.8 -1.6 -1.7
N 0.9 0.6 -0.7
O 1.7 -0.4 -0.2
H 0.3 1.1 1.7
H 0.8 0.4 -1.8

Product (Å), at -54 kJ/mol:
O -1.4 0.0 2.0
C -0.4 0.2 1.4
C -0.2 -0.1 -0.0
N -1.3 -0.7 -0.8
O -1.0 -0.9 -2.0
N 0.9 0.1 -0.7
O 2.0 0.6 -0.2
H 0.5 0.6 1.9
H 0.9 -0.2 -1.7

Changing bonds at start, saddle and product (Å; atoms numbered as listed): C3–O7 1.38, 1.86, 2.31


C=C(ON)C(C)CP → C/C=C(/C)ON.C=P

Reactant (Å):
C 0.9 -1.2 1.4
C 0.1 -0.4 0.7
O -0.8 0.5 1.1
N -0.8 0.6 2.6
C 0.0 -0.4 -0.8
C -1.3 -1.0 -1.3
C 0.2 0.9 -1.4
P 1.8 1.8 -1.0
H 0.9 -1.2 2.5
H 1.5 -1.9 0.9
H -1.8 0.3 2.8
H -0.7 1.6 2.7
H 0.8 -1.1 -1.2
H -2.2 -0.4 -1.0
H -1.5 -2.0 -0.9
H -1.3 -1.1 -2.4
H 0.2 0.9 -2.5
H -0.6 1.6 -1.1
H 2.7 0.7 -1.2
H 1.8 1.6 0.4

Transition state (Å), 179 kJ/mol above it:
C 1.4 -0.7 1.1
C 0.0 -0.6 0.6
O -0.9 0.1 1.2
N -0.7 0.2 2.6
C -0.2 -0.7 -0.8
C -1.6 -0.8 -1.4
C 0.5 1.0 -1.5
P 2.0 1.6 -1.1
H 1.5 -0.6 2.1
H 1.9 -1.6 0.7
H -1.5 -0.1 3.0
H -0.7 1.2 2.7
H 0.5 -1.4 -1.3
H -2.2 -0.0 -0.9
H -2.1 -1.8 -1.1
H -1.6 -0.7 -2.4
H 0.4 0.6 -2.6
H -0.4 1.5 -1.3
H 1.9 0.2 0.5
H 1.6 2.4 0.0

Product (Å), at 96 kJ/mol:
C 1.4 -0.8 1.2
C 0.0 -0.7 0.5
O -0.8 0.4 1.0
N -0.7 0.6 2.4
C -0.4 -1.4 -0.5
C -1.8 -1.2 -1.1
C 0.7 1.5 -1.9
P 2.2 2.3 -1.5
H 1.3 -1.1 2.2
H 2.0 -1.5 0.6
H -1.6 0.4 2.7
H -0.5 1.6 2.5
H 0.2 -2.1 -0.9
H -2.4 -0.6 -0.5
H -2.3 -2.2 -1.2
H -1.7 -0.8 -2.1
H 0.7 1.0 -2.8
H -0.1 1.5 -1.2
H 1.9 0.1 1.1
H 1.7 2.9 -0.3

Changing bonds at start, saddle and product (Å; atoms numbered as listed): C5–C7 1.53, 1.96, 3.45; P8–H19 1.41, 2.13, 3.44; C1–H19 3.71, 1.15, 1.09